Loss of ammonia, calculated reaction energy (electronic energies, gas phase; products apart; closed-shell steps only; ±0.6 kcal/mol)

(reaction energy; kcal/mol)
C[C@@]1(N)C[C@](C)(P)C1=N → CC1=CC(C)(P)C1=N.N: 16.7
CCC(N)(CF)C1=CCC1 → C/C=C(\CF)C1=CCC1.N: 13.3
BN[C@](N)(O)[C@@H]1CP1 → BNC(=O)C1CP1.N: -0.6
CC#C/C(N)=N/C(C)O → C=C=C=C=NC(C)O.N: 41.3
BN[C@](N)(O)[C@@H]1CP1 → BN/C(O)=C1/CP1.N: 25.4
CC#C[C@H](C=O)[C@@](C)(N)O → CC#CC(C=O)C(C)=O.N: 10.9
CC(C)(N)/C=C(/C#N)CO → C=C(C)/C=C(/C#N)CO.N: 15.1
CO[C@]1(N)CCO[C@@H]1C#N → COC1=CCOC1C#N.N: 17.4
CC(=O)C1(N)CCCC1 → CC(=O)C1=CCCC1.N: 11.6
CCC1(N)CCOCC1 → CCC1=CCOCC1.N: 15.5
BN[C@](N)(O)[C@@H]1CP1 → BN/C(O)=C/P=C.N: 13.6
CCC1=C(CNN)CCC1 → CCC1=C(C=N)CCC1.N: -16.5